Lowest calculated barriers found (gas phase, no zero-point energy; reactants and products apart; closed-shell steps only)

From C=CNC1CC1.N=CN
- NC(N)C/C=N/C1CC1: barrier 27.0 ± 0.6 kcal/mol   ΔE -14.3 ± 0.6 kcal/mol  (addition)
- N=CNCCNC1CC1: barrier 47.3 ± 0.6 kcal/mol   ΔE -12.7 ± 0.6 kcal/mol  (addition)
- CC(/N=C/N)NC1CC1: barrier 50.6 ± 0.7 kcal/mol   ΔE -17.5 ± 0.6 kcal/mol  (addition)

From CC=C=O.c1ccncc1
- C/C=C1\O[C@H]2C=C[C@@H]1C=N2: barrier 34.3 ± 0.7 kcal/mol   ΔE 10.0 ± 0.7 kcal/mol  ([4+2] cycloaddition)
- C/C=C1\O[C@H]2C=C[C@@H]1N=C2: barrier 36.2 ± 0.8 kcal/mol   ΔE 12.7 ± 0.7 kcal/mol  ([4+2] cycloaddition)
- C[C@H]1C(=O)[C@H]2C=C[C@@H]1N=C2: barrier 36.9 ± 0.7 kcal/mol   ΔE -11.2 ± 0.7 kcal/mol  ([4+2] cycloaddition)
- C[C@H]1C(=O)[C@@H]2C=C[C@H]1N=C2: barrier 37.4 ± 0.8 kcal/mol   ΔE -10.8 ± 0.7 kcal/mol  ([4+2] cycloaddition)
- CC#COC1C=CC=CN1: barrier 39.8 ± 0.7 kcal/mol   ΔE 35.7 ± 0.7 kcal/mol  (addition)
- C[C@H]1C(=O)[C@@H]2C=C[C@H]1C=N2: barrier 39.9 ± 0.7 kcal/mol   ΔE -10.1 ± 0.7 kcal/mol  ([4+2] cycloaddition)
- C[C@H]1C(=O)[C@H]2C=C[C@@H]1C=N2: barrier 40.0 ± 0.7 kcal/mol   ΔE -10.2 ± 0.7 kcal/mol  ([4+2] cycloaddition)
- CC1C(=O)N2C=CC1C=C2: barrier 47.8 ± 0.7 kcal/mol   ΔE 5.9 ± 0.7 kcal/mol  ([4+2] cycloaddition)
- C=CC(=O)C1C=CC=CN1: barrier 50.5 ± 0.7 kcal/mol   ΔE 5.3 ± 0.7 kcal/mol  (addition)
- CC(=C=O)C1C=CCC=N1: barrier 50.5 ± 0.8 kcal/mol   ΔE 9.2 ± 0.7 kcal/mol  (addition)
- C=CC(=O)C1C=CC=NC1: barrier 52.2 ± 0.7 kcal/mol   ΔE 5.5 ± 0.7 kcal/mol  (addition)
- CC1C(=O)C2C=CN1C=C2: barrier 53.2 ± 0.8 kcal/mol   ΔE 7.3 ± 0.7 kcal/mol  ([4+2] cycloaddition)
- C=CC(=O)C1C=NC=CC1: barrier 54.9 ± 0.8 kcal/mol   ΔE 5.9 ± 0.7 kcal/mol  (addition)
- C=CC(=O)C1C=CN=CC1: barrier 55.9 ± 0.8 kcal/mol   ΔE 4.9 ± 0.7 kcal/mol  (addition)
- C=CC(=O)C1CC=CC=N1: barrier 56.5 ± 0.8 kcal/mol   ΔE 3.9 ± 0.7 kcal/mol  (addition)
- CC#COC1C=CN=CC1: barrier 63.7 ± 0.8 kcal/mol   ΔE 45.2 ± 0.8 kcal/mol  (addition)

From CC(=C=O)c1ccc(C#N)cc1.O=[O+][O-]
- CC(=C=O)[C@]12C=CC(C#N)=C[C@H]1OOO2: barrier 12.5 ± 1.1 kcal/mol   ΔE -17.9 ± 1.1 kcal/mol  ([3+2] cycloaddition)
- CC(=C=O)c1ccc(C#N)cc1OOO: barrier 36.0 ± 2.3 kcal/mol   ΔE -43.8 ± 1.1 kcal/mol  (addition)

From CCC[C@]1(OC)[C@H](O)N1C
- CCCC(C=O)(NC)OC: barrier 39.5 ± 0.7 kcal/mol   ΔE -16.0 ± 0.7 kcal/mol
- CCCC(O)(/C=N/C)OC: barrier 49.0 ± 0.7 kcal/mol   ΔE -21.5 ± 0.7 kcal/mol
- C=O.CCC[C@@H]1[C@H](O)N1C: barrier 78.9 ± 0.8 kcal/mol   ΔE 13.3 ± 0.7 kcal/mol  (loss of formaldehyde)

From COCC(=O)C=O
- C=C(O)C=O.C=O: barrier 53.0 ± 0.3 kcal/mol   ΔE 6.6 ± 0.3 kcal/mol  (loss of formaldehyde)
- COC[C]O.[C-]#[O+]: barrier 61.8 ± 0.3 kcal/mol   ΔE 47.1 ± 0.3 kcal/mol  (loss of carbon monoxide)
- CO/C=C1/OC1O: barrier 63.4 ± 0.3 kcal/mol   ΔE 33.8 ± 0.3 kcal/mol
- CO/C=C(/O)C=O: barrier 71.2 ± 0.3 kcal/mol   ΔE -1.2 ± 0.3 kcal/mol  ([1,3] hydrogen shift)
- C.O=CC(=O)C=O: barrier 90.0 ± 2.0 kcal/mol   ΔE 6.7 ± 0.3 kcal/mol  (loss of methane)

From O=C=C(CBr)c1ccccc1
- O=C/C(=C\Br)c1ccccc1: barrier 71.0 ± 0.8 kcal/mol   ΔE 2.1 ± 0.8 kcal/mol  ([1,3] hydrogen shift)

From C=C/C(=C\C)[C@H](C)[C@H](N)CO
- C[C@@H](C1=CC[C@H]1C)[C@H](N)CO: barrier 45.9 ± 0.8 kcal/mol   ΔE 4.4 ± 0.8 kcal/mol  (ring closure (ring of 4))
- C=C/C(=C\C)C(C)CN.C=O: barrier 100.2 ± 0.8 kcal/mol   ΔE 20.8 ± 0.8 kcal/mol  (loss of formaldehyde)

From C=CC(=C=O)Cc1ccc(N)cc1
- Nc1ccc2c(c1)CC=C(C=O)C2: barrier 85.2 ± 1.0 kcal/mol   ΔE -25.7 ± 0.9 kcal/mol

From BO.CC=C=O
- BC(C)C(=O)O: barrier 9.8 ± 0.4 kcal/mol   ΔE -5.0 ± 0.4 kcal/mol
- CC(BO)C=O: barrier 14.9 ± 0.5 kcal/mol   ΔE -35.9 ± 0.4 kcal/mol  (addition)
- C/C=C/OBO: barrier 15.9 ± 0.4 kcal/mol   ΔE -55.7 ± 0.4 kcal/mol  (addition)
- BOC(=O)CC: barrier 37.2 ± 0.4 kcal/mol   ΔE -31.3 ± 0.4 kcal/mol  (addition)
- BO/C(O)=C/C: barrier 38.7 ± 0.4 kcal/mol   ΔE -10.2 ± 0.4 kcal/mol  (addition)

From CCCC(S)=C=O
- CCCC1SC1=O: barrier 43.1 ± 0.5 kcal/mol   ΔE -3.4 ± 0.5 kcal/mol
- C[C@H]1C[C@@]1(S)C=O: barrier 55.0 ± 0.5 kcal/mol   ΔE 3.8 ± 0.5 kcal/mol
- CCCC(=S)C=O: barrier 57.7 ± 2.1 kcal/mol   ΔE -2.9 ± 0.5 kcal/mol  ([1,3] hydrogen shift)
- CCCC([S-])=C=[OH+]: barrier 58.3 ± 2.1 kcal/mol   ΔE 46.6 ± 0.5 kcal/mol  ([1,4] hydrogen shift)
- O=CC1(S)CCC1: barrier 58.6 ± 2.1 kcal/mol   ΔE 3.5 ± 0.5 kcal/mol

From C#CC(=C=O)CBr
- C#CC(=C)C(=O)Br: barrier 31.2 ± 0.5 kcal/mol   ΔE -9.1 ± 0.5 kcal/mol  ([1,3] shift of a group)
- C=C1C(=O)C=C1Br: barrier 55.5 ± 0.5 kcal/mol   ΔE -13.3 ± 0.5 kcal/mol

From C=CC=C.O=C=CCCCl
- O=C1CC=CCC1CCCl: barrier 32.3 ± 0.7 kcal/mol   ΔE -47.4 ± 0.7 kcal/mol  ([4+2] cycloaddition)
- C=CC(C)OC#CCCCl: barrier 43.9 ± 0.7 kcal/mol   ΔE 13.7 ± 0.7 kcal/mol  (addition)